Calculated reaction path (electronic energies, gas phase; ±0.6 kcal/mol)

CCC(O)C1(C)CC1 → CC[C@H]1O[C@@]1(C)CC

22
reactant, positions in Å
C -2.0 0.7 1.9
C -0.9 0.9 0.9
C -0.3 -0.5 0.5
O -1.4 -1.3 -0.1
C 0.8 -0.4 -0.6
C 1.6 -1.7 -0.7
C 1.6 0.9 -0.8
C 0.6 0.4 -1.8
H -2.4 1.6 2.3
H -1.7 0.1 2.8
H -2.9 0.1 1.4
H -1.2 1.5 0.1
H -0.1 1.4 1.4
H 0.0 -1.0 1.3
H -1.5 -1.0 -1.0
H 0.9 -2.5 -1.0
H 2.1 -1.9 0.2
H 2.3 -1.6 -1.5
H 1.3 1.8 -0.2
H 2.6 0.8 -1.0
H -0.3 1.0 -1.9
H 1.0 0.0 -2.7

22
transition state, 67.7 kcal/mol above the reactant
C -2.1 0.6 2.0
C -0.9 0.8 1.1
C -0.4 -0.5 0.6
O -1.3 -1.2 -0.2
C 0.9 -0.4 -0.3
C 1.6 -1.7 -0.6
C 1.4 0.8 -0.9
C 0.3 0.4 -1.9
H -2.5 1.6 2.3
H -1.8 0.0 2.9
H -2.8 0.1 1.4
H -1.2 1.5 0.2
H -0.1 1.4 1.6
H -0.0 -1.1 1.5
H -0.5 -0.4 -1.5
H 0.9 -2.5 -0.5
H 2.4 -1.8 0.2
H 2.1 -1.7 -1.6
H 1.1 1.7 -0.4
H 2.4 0.8 -1.3
H -0.3 1.2 -2.1
H 0.8 -0.1 -2.8

22
product, 0.1 kcal/mol relative to the reactant
C -1.9 0.5 2.5
C -0.7 0.8 1.6
C -0.1 -0.4 1.0
O -0.8 -0.9 -0.2
C 0.5 -0.5 -0.4
C 1.5 -1.7 -0.6
C 0.7 0.7 -1.2
C 0.3 0.5 -2.7
H -2.3 1.3 3.0
H -1.7 -0.3 3.2
H -2.7 0.1 1.8
H -0.9 1.5 0.9
H 0.1 1.2 2.3
H 0.1 -1.3 1.6
H -0.7 0.2 -2.7
H 1.2 -2.5 0.0
H 2.5 -1.4 -0.5
H 1.4 -2.0 -1.7
H 0.2 1.6 -0.8
H 1.8 1.0 -1.2
H 0.4 1.4 -3.2
H 0.9 -0.3 -3.1

Bond lengths, start to saddle to product (Å; atoms in order): O4-H15 0.96, 1.74, 2.72; C5-C8 1.51, 1.94, 2.51; O4-C5 2.40, 2.29, 1.44; C8-H15 2.70, 1.16, 1.09


CSC(F)(Cl)C(N)N → CSC(F)=C(N)N.Cl (loss of hydrogen chloride)

16
reactant, positions in Å
C -0.7 1.9 -2.0
S -0.6 1.5 -0.2
C -0.0 -0.1 -0.3
F 1.3 -0.2 -0.7
Cl -0.9 -1.2 -1.4
C -0.1 -0.8 1.1
N 0.6 0.1 2.0
N 0.5 -2.1 1.2
H -1.6 1.4 -2.4
H -0.9 3.0 -2.0
H 0.2 1.7 -2.5
H -1.1 -0.9 1.4
H 1.5 0.3 1.7
H 0.6 -0.3 3.0
H -0.1 -2.8 0.6
H 1.4 -2.1 0.8

16
transition state, 44.4 kcal/mol above the reactant
C -0.4 1.8 -2.0
S -0.2 1.7 -0.3
C 0.4 0.1 -0.2
F 0.8 -0.5 -1.3
Cl -2.3 -1.0 -0.6
C 0.2 -0.7 1.0
N 0.2 0.1 2.2
N 0.9 -1.9 1.1
H -1.2 1.0 -2.3
H -0.8 2.8 -2.2
H 0.5 1.7 -2.6
H -0.9 -1.0 0.7
H 1.1 0.2 2.6
H -0.5 -0.2 2.8
H 0.5 -2.7 0.5
H 1.9 -1.9 0.9

16
product, 4.7 kcal/mol relative to the reactant
C -0.6 1.8 -1.6
S 0.7 1.8 -0.4
C 1.2 0.2 -0.3
F 2.0 -0.3 -1.2
Cl -3.0 -0.9 0.1
C 0.7 -0.7 0.7
N -0.3 -0.3 1.6
N 1.1 -2.0 0.6
H -1.4 1.2 -1.3
H -0.9 2.9 -1.8
H -0.2 1.4 -2.6
H -1.9 -0.8 0.8
H -0.3 0.7 1.7
H -0.1 -0.8 2.5
H 1.8 -2.2 0.0
H 1.1 -2.5 1.5

Bond lengths, start to saddle to product (Å; atoms in order): C3-Cl5 1.79, 2.98, 4.30; C6-H12 1.09, 1.18, 2.61; Cl5-H12 2.83, 1.93, 1.31


NC(=S)/C(=C\O)CO → N=C(S)/C(=C\O)CO ([1,3] hydrogen shift)

15
reactant, positions in Å
N -1.9 -0.4 -0.9
C -0.6 0.1 -0.9
S -0.1 1.0 -2.2
C 0.2 -0.1 0.3
C -0.3 -0.2 1.5
O -1.6 -0.1 1.9
C 1.7 -0.1 0.1
O 2.3 1.2 0.0
H -2.0 -1.3 -0.5
H -2.4 -0.3 -1.8
H 0.3 -0.4 2.3
H -2.1 0.1 1.1
H 2.0 -0.7 -0.8
H 2.2 -0.6 1.0
H 1.9 1.6 -0.8

15
transition state, 40.5 kcal/mol above the reactant
N -1.9 -0.4 -1.0
C -0.7 0.0 -0.8
S -0.3 1.0 -2.2
C 0.2 -0.2 0.3
C -0.3 -0.3 1.6
O -1.6 -0.2 2.0
C 1.7 -0.1 0.1
O 2.2 1.2 -0.1
H -2.2 -1.2 -0.4
H -1.8 0.2 -2.2
H 0.4 -0.4 2.4
H -2.1 0.1 1.2
H 2.0 -0.7 -0.8
H 2.2 -0.5 1.0
H 1.8 1.5 -0.9

15
product, 14.9 kcal/mol relative to the reactant
N -1.9 -0.7 -0.9
C -0.9 -0.0 -0.7
S -0.5 1.2 -1.9
C 0.1 -0.1 0.4
C -0.3 -0.1 1.6
O -1.6 0.1 2.1
C 1.6 -0.3 0.1
O 2.2 0.9 -0.3
H -1.9 -1.4 -0.2
H -1.4 0.8 -2.8
H 0.4 -0.2 2.5
H -2.1 0.2 1.3
H 1.7 -1.0 -0.7
H 2.1 -0.6 1.0
H 2.0 1.2 -1.2

Bond lengths, start to saddle to product (Å; atoms in order): N1-H10 1.01, 1.40, 2.51; S3-H10 2.69, 1.63, 1.34